Lowest calculated barriers found (gas phase, no zero-point energy; products apart; ±2 kJ/mol)

# C[C@@H](F)[C@H]1NC1=O
  CC(F)C=N.[C-]#[O+]   barrier 140 kJ/mol, energy change -61 kJ/mol
  CC(F)C(=N)C=O   barrier 260 kJ/mol, energy change -75 kJ/mol
  C[C@@H]1NC(=O)[C@H]1F   barrier 262 kJ/mol, energy change -95 kJ/mol
  C=CC1NC1=O.F   barrier 275 kJ/mol, energy change +65 kJ/mol
  C/C=C1\NC1=O.F   barrier 296 kJ/mol, energy change +85 kJ/mol
  C[C@@H](F)[C@H]1N=C1O   barrier 298 kJ/mol, energy change +35 kJ/mol